Calculated barriers (electronic energies, gas phase; relative to separate molecules; closed-shell steps only; from a machine-learned potential)

reactant: COC(=O)CCP(C)(C)=O
product: COC1=CCP(C)(C)(O)O1
barrier: 181 ± 3 kJ/mol

reactant: COC(=O)CCP(C)(C)=O
product: C=P1(C)CCC(O)(OC)O1
barrier: 230 ± 3 kJ/mol

reactant: COC(=O)CCP(C)(C)=O
product: COC(=O)CC=P(C)(C)O
barrier: 253 ± 3 kJ/mol

reactant: COC(=O)CCP(C)(C)=O
product: COC1(O)CC=P(C)(C)O1
barrier: 256 ± 3 kJ/mol

reactant: COC(=O)CCP(C)(C)=O
product: CO.CP(C)(=O)CC=C=O
barrier: 324 ± 3 kJ/mol

reactant: COC(=O)CCP(C)(C)=O
product: CO/C(O)=C/CP(C)(C)=O
barrier: 325 ± 3 kJ/mol

reactant: B[SiH2]C(=C)C.CC1C2=CP21
product: B[SiH2]C(C)(C)C1C2=C(C)P21
barrier: 70 ± 3 kJ/mol

reactant: CC(C)(S)C1=CCC1
product: C=CC(=C)C(C)(C)S
barrier: 156 ± 2 kJ/mol

reactant: CC(C)(S)C1=CCC1
product: CC1(C)SC12CCC2
barrier: 221 ± 2 kJ/mol

reactant: CC(C)(S)C1=CCC1
product: C=C(C)C1=CCC1.S
barrier: 239 ± 9 kJ/mol

reactant: CC(C)(S)C1=CCC1
product: C1=CCC1.CC(C)=S
barrier: 337 ± 2 kJ/mol

reactant: CC(C)(S)C1=CCC1
product: CC(C)(S)[C@H]1[C@H]2C[C@H]21
barrier: 343 ± 2 kJ/mol

reactant: CC(C)(S)C1=CCC1
product: C#CC(C)(C)S.C=C
barrier: 344 ± 9 kJ/mol

reactant: C=CCCOC(F)(F)F
product: C=CC=C.OC(F)(F)F
barrier: 259 ± 3 kJ/mol

reactant: C=CCCOC(F)(F)F
product: FC(F)(F)OCC1CC1
barrier: 308 ± 3 kJ/mol

reactant: C=CCCOC(F)(F)F
product: C=CC(C)OC(F)(F)F
barrier: 334 ± 3 kJ/mol

reactant: C=CCCOC(F)(F)F
product: FC1CCOC(F)(F)C1
barrier: 420 ± 3 kJ/mol

reactant: C=CC(C)([SiH3])/C=C(/C)Br
product: C/C(Br)=C/[C@]1(C)[SiH2][C@@H]1C
barrier: 212 ± 3 kJ/mol

reactant: C=CC(C)([SiH3])/C=C(/C)Br
product: C=C(Br)[C@H]1[C@@H](C)[C@]1(C)[SiH3]
barrier: 233 ± 3 kJ/mol

reactant: C=CC(C)([SiH3])/C=C(/C)Br
product: C=C(Br)[C@H]1[C@H](C)[C@]1(C)[SiH3]
barrier: 264 ± 3 kJ/mol

reactant: C=CC(C)([SiH3])/C=C(/C)Br
product: C=C(Br)[C@H]1[C@H](C)[C@@]1(C)[SiH3]
barrier: 264 ± 3 kJ/mol

reactant: C=CC(C)([SiH3])/C=C(/C)Br
product: C=C.C=C([SiH3])/C=C(/C)Br
barrier: 339 ± 9 kJ/mol

reactant: C=CC(C)([SiH3])/C=C(/C)Br
product: C=C.C=C(Br)/C=C(/C)[SiH3]
barrier: 389 ± 3 kJ/mol

reactant: CC(Cl)(Br)CCN
product: Br.C/C(Cl)=C\CN
barrier: 201 ± 2 kJ/mol

reactant: CC(Cl)(Br)CCN
product: Br.C/C(Cl)=C/CN
barrier: 204 ± 2 kJ/mol

reactant: CC(Cl)(Br)CCN
product: Br.C=C(Cl)CCN
barrier: 206 ± 2 kJ/mol

reactant: CC(Cl)(Br)CCN
product: C=C(Br)CCN.Cl
barrier: 226 ± 2 kJ/mol

reactant: CC(Cl)(Br)CCN
product: C/C(Br)=C\CN.Cl
barrier: 227 ± 2 kJ/mol

reactant: CC(Cl)(Br)CCN
product: C=CC(C)(Cl)Br.N
barrier: 250 ± 2 kJ/mol

reactant: CC(Cl)(Br)CCN
product: NCCC(Cl)CBr
barrier: 288 ± 2 kJ/mol

reactant: CC(Cl)(Br)CCN
product: C[C@H](Br)[C@H](Cl)CN
barrier: 307 ± 2 kJ/mol

reactant: CC(Cl)(Br)CCN
product: C=N.CC(C)(Cl)Br
barrier: 440 ± 2 kJ/mol

reactant: C/C(O)=C/ON.OC1=C(F)NN1F
product: C[C@](O)(CON)[C@@]1(F)NN(F)C1=O
barrier: 79 ± 4 kJ/mol

reactant: C/C(O)=C/ON.OC1=C(F)NN1F
product: C[C@](O)(CON)[C@@]1(O)C(F)=NN1F
barrier: 101 ± 4 kJ/mol

reactant: C/C(O)=C/ON.OC1=C(F)NN1F
product: CC(=O)[C@H](ON)[C@]1(F)NN(F)[C@H]1O
barrier: 108 ± 4 kJ/mol

reactant: N=C1CN=C(F)C(=C=S)O1
product: O=C1C/N=C(/F)C#CSN1
barrier: 202 ± 3 kJ/mol

reactant: N=C1CN=C(F)C(=C=S)O1
product: N=C1CN=C(F)C12OC2=S
barrier: 247 ± 3 kJ/mol

reactant: N=C1CN=C(F)C(=C=S)O1
product: N#CC/N=C(/F)C(=O)C=S
barrier: 247 ± 3 kJ/mol

reactant: N=C1CN=C(F)C(=C=S)O1
product: N=c1cnc(F)c(C=S)o1
barrier: 267 ± 3 kJ/mol